Easiest reactions found, calculated (gas phase, electronic energies; reactants and products apart; closed-shell steps only)

reaction, barrier, reaction energy (kcal/mol)
C=C1COCN=C1C>>CC1=C(C)N=COC1  58.7 ± 0.6  -7.3 ± 0.6
C=C1COCN=C1C>>C=C=C(C)N=C.C=O  80.4 ± 0.6  +53.0 ± 0.6
C=C1COCN=C1C>>C=NC(C)C(=C)C=O  81.6 ± 0.6  +7.7 ± 0.6
C[C@@]12CN1[C@@H]2F.SC1=CSCN1>>C[C@@]12CN1[C@@]2(F)[C@H]1SCN[C@@H]1S  93.9 ± 0.9  -26.2 ± 0.8
ClC1C=N1>>[C-]#[N+]CCl  44.5 ± 0.3  -15.9 ± 0.3
ClC1C=N1>>N#CCCl  46.6 ± 0.3  -37.9 ± 0.3
ClC1C=N1>>N=C=CCl  52.4 ± 0.3  -11.8 ± 0.3
CC(C)OCC(C)(S)CF>>CCC(=S)COC(C)C.F  64.4 ± 0.7  +11.1 ± 0.7
CC(C)OCC(C)(S)CF>>C/C(=C/OC(C)C)CF.S  69.5 ± 0.8  +19.9 ± 0.7
CC(C)OCC(C)(S)CF>>CC(=S)CF.COC(C)C  82.4 ± 0.7  +25.9 ± 0.7
CC(C)OCC(C)(S)CF>>CC(=S)COC(C)C.CF  89.5 ± 0.7  +24.8 ± 0.7
CCC(C)(NC)C(=O)CNC>>C.CC/C(=N/C)C(=O)CNC  104.9 ± 0.8  +16.4 ± 0.8
O=C(O)CC1C=N1>>O=C1C[C@@H]2N[C@@H]2O1  41.2 ± 0.5  -14.8 ± 0.5
O=C(O)CC1C=N1>>[C-]#[N+]CCC(=O)O  43.6 ± 0.5  -21.1 ± 0.5
O=C(O)CC1C=N1>>N#CCCC(=O)O  43.8 ± 2.1  -44.1 ± 0.5
O=C(O)CC1C=N1>>C=C(O)OC1C=N1  52.6 ± 0.6  +33.0 ± 0.5
O=C(O)CC1C=N1>>OC1=C[C@@H]2N[C@@H]2O1  66.8 ± 0.5  +7.9 ± 0.5
O=C(O)CC1C=N1>>CC1C=N1.O=C=O  78.0 ± 0.5  -5.2 ± 0.5